Computed reactions, easiest found (electronic energies, gas phase; products apart; closed-shell steps only)

Reactions of CN(CC(N)F)C(C)(C)S

| product | barrier (kcal/mol) | reaction energy (kcal/mol) |
|---|---|---|
| C[NH+](CC(N)F)C(C)(C)[S-] | 26.4 ± 0.7 | +14.0 ± 0.7 |
| CN(CC=N)C(C)(C)S.F | 42.4 ± 0.7 | +15.3 ± 0.7 |
| C.CC(=S)N(C)CC(N)F | 69.2 ± 0.7 | -5.2 ± 0.7 |

Reactions of C#CC(O)CC(C)C

| product | barrier (kcal/mol) | reaction energy (kcal/mol) |
|---|---|---|
| CC(C)CC=C=CO | 70.0 ± 0.3 | -2.1 ± 0.3 |
| C#C/C=C/C(C)C.O | 71.0 ± 0.3 | +8.3 ± 0.3 |
| C=C1C[C@@H](C)C[C@@H]1O | 79.0 ± 0.3 | -30.9 ± 0.3 |
| C=C1OC1CC(C)C | 79.1 ± 0.3 | +1.5 ± 0.3 |
| C#CC=O.CC(C)C | 93.4 ± 0.3 | +16.2 ± 0.3 |

Reactions of C[C@@H](O)[C@@H](Cl)C#N

| product | barrier (kcal/mol) | reaction energy (kcal/mol) |
|---|---|---|
| CC=O.N=C=CCl | 53.5 ± 0.5 | +42.8 ± 0.5 |
| C/C=C(\Cl)C#N.O | 64.5 ± 0.5 | +11.6 ± 0.5 |
| C=CO.N=C=CCl | 70.2 ± 0.5 | +52.1 ± 0.5 |
| CC(C#N)C=O.Cl | 70.5 ± 0.5 | +7.1 ± 0.5 |
| CC=O.N#CCCl | 76.7 ± 0.5 | +16.8 ± 0.5 |
| C[C@H]1OC(=N)[C@@H]1Cl | 81.8 ± 0.5 | +10.7 ± 0.5 |
| CC(=O)C(Cl)C#N.[H][H] | 94.0 ± 0.5 | +26.6 ± 0.5 |